Easiest calculated reactions found for COCS(=O)(=O)Cl, by partner (gas phase, electronic energies; relative to separate molecules; products apart, ions in contact; closed-shell steps only; machine-learned potential)

- methanethiol → COCS(=O)(=O)[SH+]C.[Cl-] (barrier 143 ± 3 kJ/mol, reaction energy +112 ± 3 kJ/mol)
- silane → COC[SH](=O)(Cl)O[SiH3] (barrier 184 ± 2 kJ/mol, reaction energy +42 ± 2 kJ/mol)
- hydroxyborane → COC[SH](=O)(Cl)OBO (barrier 99 ± 3 kJ/mol, reaction energy +22 ± 3 kJ/mol)
- vinyl alcohol → COCS(=O)(=O)CC(O)Cl (barrier 160 ± 3 kJ/mol, reaction energy -90 ± 3 kJ/mol)
- methylborane → CBO[SH](=O)(Cl)COC (barrier 100 ± 3 kJ/mol, reaction energy -24 ± 3 kJ/mol)
- isoprene → COCS(=O)(=O)C/C=C(/C)CCl (barrier 220 ± 9 kJ/mol, reaction energy -81 ± 4 kJ/mol)
- formonitrile oxide → COCO/N=C\Cl.O=S=O (barrier 116 ± 3 kJ/mol, reaction energy -129 ± 3 kJ/mol)
- 2-methoxybutadiene → C=CC(Cl)(COS(=O)COC)OC (barrier 254 ± 9 kJ/mol, reaction energy -4 ± 4 kJ/mol)
- hydroxylamine → COCS(=O)(O)(Cl)ON (barrier 186 ± 3 kJ/mol, reaction energy +131 ± 3 kJ/mol)